Computed activation energies (gas phase, no zero-point energy; closed-shell steps only; from a machine-learned potential)

product, barrier (kcal/mol)

From CCCC(C)(F)P(O)[SiH3]
CCC/C(C)=P/O.F[SiH3]	31.9 ± 0.6
C=C(CCC)P(O)[SiH3].F	54.2 ± 0.6  (loss of hydrogen fluoride)
CCCC(C)(F)P[SiH2]O	67.4 ± 2.1
CC/C=C(/C)F.OP[SiH3]	71.3 ± 0.6
CCCC1(F)CP1O.[SiH4]	86.7 ± 2.1


From CB(OCF)C(C)CO
C=O.CB(F)C(C)CO	32.5 ± 0.6  (loss of formaldehyde)
C/C=C/O.CBOCF	43.9 ± 0.6
CCCOB(C)OCF	74.1 ± 0.6
C=O.CCB(C)OCF	87.6 ± 0.7  (loss of formaldehyde)


From FCPCCCl
C=[PH](F)CCCl	56.8 ± 0.5  ([1,2] shift of a group)
C=PCCCl.F	57.0 ± 0.4  (loss of hydrogen fluoride)
C=CPCF.Cl	60.5 ± 0.4  (loss of hydrogen chloride)
C=C.FCPCl	65.7 ± 0.4  (loss of ethylene)
C=PCF.CCl	87.9 ± 2.0  (loss of chloromethane)